Calculated relative energies of isomers, kcal/mol (gas phase, no zero-point energy; best shapes found; from a machine-learned potential, ±0.6 kcal/mol)

N#CCC1(F)SC1=O < O=C=C(F)SC1=NC1 < [O-]/C=C(F)\[S+]=C1C=N/1
0, 52, 87

C/N=C(/O)C(C)C < C/N=C/C(C)(C)O < C=[NH+][CH-]C(C)(C)O
0, 7, 43

SC1CCN=C1Br < SC1(Br)C=NCC1 < Br[C@]12NCC[C@H]1S2 < CC/N=C(/Br)C=S < SC1CC=[NH+][C-]1Br
0, 2, 5, 21, 36

CCCC(C=O)CSC < CSCC1(C)CCOC1 < CCOCC1(C)CSC1 < C=C(COCC)CSC
0, 1, 11, 16

NC1=CN(N)CCC1Cl < N=C1CN(N)CCC1Cl < N/N=C/[C@]1(N)CC[C@@H]1Cl < [NH-][N+]1=C[C@H](N)[C@H](Cl)CC1 < N=C=CN(N)CCCCl
0, 1, 13, 17, 35

NC1=CC(CCl)CO1 < N/C(O)=C1/CC1CCl < N/C=C1/OCC1CCl < NC#CC(CO)CCl
0, 26, 28, 33

C/C(Cl)=C(/C)C=O < CC1=CCOC1Cl < CC1=COCC1Cl < C[C@]1(C=O)C[C@H]1Cl
0, 1, 2, 11

CC1(OPF)C=CCO1 < C[C@]12OC[C@H](PO1)[C@@H]2F < C[C@H]1OC[C@H](P=O)[C@@H]1F < CC1(CF)OCC=PO1 < C=C1OC[C@H](PO)[C@@H]1F ≈ CC1=C(F)C(CO)PO1
0, 16, 20, 23, 27, 27

CCSC(=S)C(=O)Cl < CCSC(=O)C(=S)Cl < CCOC(=S)C(=S)Cl < CCSC12O[S+]1[C-]2Cl
0, 4, 16, 41

CC[C@H]1OCC[C@]1(C)C=O < CCC1OCC/C1=C\OC < C=C/C(=C\OC)C(O)CC
0, 21, 27